Addition, calculated (gas phase, no zero-point energy; relative to separate molecules; closed-shell steps only; ±0.7 kcal/mol)

reaction energy, barrier in kcal/mol
- COC(=O)CC(=O)OC.Cl → COC(=O)CC(O)(Cl)OC: 0, 23
- COC(=O)C[N+](=O)[O-].S → COC(=O)C[N+]([O-])(O)S: +21, 42
- C=CO.CC(=O)OCS(C)(=O)=O → CC(=O)OC=S(C)(=O)OCCO: +39, 73
- CC#CCC(=O)OC.NO → COC(=O)C/C=C(\C)ON: -31, 50
- C=CO.CC(=O)OCC1CO1 → C=C(OCCO)OCC1CO1: +19, 59
- C=CC=C.CC(=O)OCN → C=C=CCC(C)(O)OCN: +19, 60